Loss of ethylene, calculated (gas phase, no zero-point energy; products apart; closed-shell steps only; ±3 kJ/mol)

barrier, reaction energy in kJ/mol
CCN(N)C#C/C(C)=N/O → C/C(C=C=NN)=N\O.C=C: 201, 25
CCN1OCCC=C1CN → C=C.NCC1=NOCCC1: 229, 54
C=CC(N)(C#CF)CC → C/C=C(/N)C#CF.C=C: 239, 79
CCN1C(=O)C1Br → C=C.OC1=NC1Br: 239, 133
C=C(C#CCCC)CCF → C=C.C=C=CC(=C)CCF: 247, 114
CC/C=C(/CC)C(=S)PCl → C=C.CCC=C=C(S)PCl: 248, 164
CCC(C)=C=C(NC)OC → C=C.CC#CC(NC)OC: 264, 134
CCO/C(Br)=N/C(C)=N → C=C.CC(=N)/N=C(/O)Br: 270, 83
CCON(C)C1CO1 → C=C.CN(O)C1CO1: 286, 81
O=P(O)(O)CCO → C=C.O=P(O)(O)O: 298, 8
C=C(O)C(C)(C)CC(=O)CC → C=C.C=C(O)C(C)(C)CC=O: 356, 142
C#CC(O)(C=C)CN → C#CC(=O)CN.C=C: 387, 64